Isomers by computed energy, kcal/mol (electronic energies, gas phase; best shapes found)

| isomer | energy |
|---|---|
| CC(C=O)Oc1ccccc1 | 0.0 |
| C/C=C/OC1C=CC=CC1=O | 31.6 ± 0.5 |
| C[C@H]1OC2=C[C@@H]3C=C[C@H]2[C@H]1O3 | 55.3 ± 0.5 |

| isomer | energy |
|---|---|
| Cc1ccc(CC(C=O)[N+](=O)[O-])cc1 | 0.0 |
| Cc1ccc(CC(C=O)ON=O)cc1 | 0.5 ± 1.0 |
| Cc1ccc2c(c1)ON(O)C(C=O)C2 | 3.7 ± 1.0 |
| Cc1ccc(CO/[N+]([O-])=C/C=O)cc1 | 17.9 ± 1.0 |

| isomer | energy |
|---|---|
| CCC(NC)(NC=S)C(=O)Cl | 0.0 |
| CN[C@]1(NC=S)CC[C@@]1(O)Cl | 11.8 ± 0.8 |
| C[NH2+][C-](CCC(=O)Cl)NC=S | 44.4 ± 0.8 |

| isomer | energy |
|---|---|
| C#CCCC(C=O)OC(C)=O | 0.0 |
| CC(=O)OC1CC=C=COC1 | 13.0 ± 0.4 |
| CC(=O)O[C@H]1CC=C=C[C@@H]1O | 14.4 ± 0.4 |

| isomer | energy |
|---|---|
| C/C=C(/CC)SC(C)=O | 0.0 |
| C=C1O[C@H](C)[C@H](CC)S1 | 6.2 ± 0.7 |
| C=C[C@]1(CC)S[C@@]1(C)O | 15.7 ± 0.7 |
| C=C(O)S/C(=C\C)CC | 18.1 ± 0.6 |
| CC[C-]1[S+]=C(O)CC1C | 44.2 ± 2.1 |

| isomer | energy |
|---|---|
| C/C=C(C)/C=C/C=O | 0.0 |
| C/C=C(C)/C=C\C=O | 5.8 ± 0.3 |
| C/C=C(\C)C=C=CO | 29.7 ± 0.3 |
| C=CC1(C)C=C1CO | 50.5 ± 0.3 |